Lowest calculated barriers found (gas phase, electronic energies; products in contact; from a machine-learned potential, ±0.5 kcal/mol)

Reactions of O=C([O-])CCCO

| product | barrier (kcal/mol) | reaction energy (kcal/mol) |
|---|---|---|
| [O-]C1(O)CCCO1 | 34 | 30 |
| [O-]/C(O)=C\CCO | 56 | 24 |
| C=O.CCC(=O)[O-] | 61 | 19 |
| O=C(O)C[CH-]CO | 62 | 50 |
| O=C1CCCO1.[OH-] | 84 | 35 |

Reactions of O=C([O-])CB(O)O

| product | barrier (kcal/mol) | reaction energy (kcal/mol) |
|---|---|---|
| CC(=O)O.O=B[O-] | 41 | -6 |
| O=C(O)C=[B-](O)O | 50 | 11 |

Reactions of NCC(=O)[O-]

| product | barrier (kcal/mol) | reaction energy (kcal/mol) |
|---|---|---|
| [O-]C1(O)CN1 | 54 | 51 |
| N/C=C(\[O-])O | 57 | 28 |
| N=CC(=O)[O-].[H][H] | 100 | 23 |